Easiest calculated reactions found for CC(=O)CCO, by partner (gas phase, electronic energies; relative to separate molecules; from a machine-learned potential, ±0.5 kcal/mol)

- methylenetrimethylphosphorane → CC(=O)CCOP(C)(C)(C)C (barrier 1 kcal/mol, reaction energy -20 kcal/mol)
- hydrazoic acid → CC(O)(CCO)N=[N+]=[N-] (barrier 23 kcal/mol, reaction energy -7 kcal/mol)
- hydrogen chloride → CC(O)(Cl)CCO (barrier 27 kcal/mol, reaction energy -9 kcal/mol)
- phosphaethene → C=C(CCO)OPC (barrier 29 kcal/mol, reaction energy -21 kcal/mol)
- ammonia → CC(N)(O)CCO (barrier 32 kcal/mol, reaction energy -5 kcal/mol)
- methyl vinyl ether → COC(C)O/C(C)=C\CO (barrier 39 kcal/mol, reaction energy -6 kcal/mol)